Reactions found by calculation (gas phase, electronic energies; from a machine-learned potential)

C/[S+]=[CH:2]/[CH:1](C)C → CS[CH2:2][C+:1](C)C ([1,2] hydrogen shift): broken C1–H3; formed C2–H3; activation energy 85 ± 2 kJ/mol, ΔE 75 ± 2 kJ/mol

C[CH:2]([CH3:1])/[CH:3]=[S+:4]/C → C[C@@H:2]1[C@@H:3]([CH3:1])[S+:4]1C (rearrangement): broken C1–C2; formed C1–C3, C2–S4; activation energy 136 ± 2 kJ/mol, ΔE -24 ± 2 kJ/mol

C[CH:2]([CH3:1])/[CH:3]=[S+:4]/C → C[CH:2]1[CH:3]([CH3:1])[S+:4]1C (rearrangement): broken C1–C2; formed C1–C3, C2–S4; activation energy 138 ± 2 kJ/mol, ΔE -25 ± 2 kJ/mol

C/[S+]=[CH:3]/[CH:2](C)[CH3:1] → CS[CH2:3][CH2:1][CH+:2]C (rearrangement): broken C1–H4, C2–C3; formed C1–C3, C3–H4; activation energy 150 ± 2 kJ/mol, ΔE 118 ± 2 kJ/mol

C[CH:2]([CH3:1])/[CH:3]=[S+:4]/C → C[CH:2]1[CH2:1][CH2:3][S+:4]1C (rearrangement): broken C1–H5, C2–C3; formed C1–C3, C2–S4, C3–H5; activation energy 155 ± 2 kJ/mol, ΔE -22 ± 2 kJ/mol

CC(C)/[CH:1]=[S+:2]/[CH3:3] → CC(C)[C:1](=[SH+:2])[CH3:3] (rearrangement): broken C1–H4, S2–C3; formed C1–C3, S2–H4; activation energy 305 ± 9 kJ/mol, ΔE -6 ± 2 kJ/mol